Calculated reactions, lowest barriers found (electronic energies, gas phase; relative to separate molecules; from a machine-learned potential)

C#CC1CO1.C=[N+](C)[O-]
* CN1CC(C2CO2)=CO1, barrier 11.3 ± 0.7 kcal/mol, energy change -48.1 ± 0.6 kcal/mol  ([3+2] cycloaddition)
* [CH]N(C)OC=C=CCO, barrier 34.3 ± 0.7 kcal/mol, energy change 2.9 ± 0.6 kcal/mol
* C#CC1COCN(C)O1, barrier 45.7 ± 0.7 kcal/mol, energy change -39.0 ± 0.7 kcal/mol
* C#CC([O-])CO[N+](=C)C, barrier 47.0 ± 0.7 kcal/mol, energy change 17.9 ± 0.6 kcal/mol
* C#CC1CON(C)CO1, barrier 47.1 ± 0.7 kcal/mol, energy change -38.8 ± 0.7 kcal/mol
* C#CC(C[O-])O[N+](=C)C, barrier 47.3 ± 2.1 kcal/mol, energy change 19.7 ± 0.6 kcal/mol
* CN(O)CC=C=C1CO1, barrier 49.4 ± 0.6 kcal/mol, energy change -13.3 ± 0.6 kcal/mol  (addition)

---

C=[N+](C)[O-].Clc1ccc(C2CO2)cc1
* CN1C[C@@H]2C([C@@H]3CO3)=CC=C(Cl)[C@@H]2O1, barrier 22.0 ± 1.0 kcal/mol, energy change 0.3 ± 1.0 kcal/mol  (cycloaddition)
* CN(O)CC1(c2ccc(Cl)cc2)CO1, barrier 38.8 ± 1.0 kcal/mol, energy change -22.2 ± 1.0 kcal/mol  (addition)
* CN1COC(c2ccc(Cl)cc2)CO1, barrier 47.8 ± 1.0 kcal/mol, energy change -38.6 ± 1.0 kcal/mol
* C=C(OCN(C)O)c1ccc(Cl)cc1, barrier 53.5 ± 2.2 kcal/mol, energy change -30.5 ± 1.0 kcal/mol

---

O=[O+][O-].[SiH3]C1CO1
* OOO[SiH2]C1CO1, barrier 15.2 ± 0.5 kcal/mol, energy change -79.8 ± 0.5 kcal/mol  (addition)
* [SiH3]OOOC1CO1, barrier 19.8 ± 2.1 kcal/mol, energy change -69.9 ± 0.5 kcal/mol
* [SiH3]C1OCOOO1, barrier 38.6 ± 0.6 kcal/mol, energy change -64.2 ± 0.5 kcal/mol